Easiest reactions found, calculated (gas phase, electronic energies; reactants and products apart; from a machine-learned potential)

# C=C(C)[SiH2][BH2-][N+](C)(O)SS
→ BN(C)SS.C=C(C)[SiH2]O: activation energy 1.49 ± 0.03 eV; energy change -3.34 ± 0.03 eV
→ C=C(C)[SiH2][BH-](O)[NH+](C)SS: activation energy 2.60 ± 0.03 eV; energy change -2.65 ± 0.03 eV

# C/C=C(/O)NCC=O
→ C[C@@H]1C(=O)NC[C@H]1O: activation energy 1.56 ± 0.02 eV; energy change -1.50 ± 0.02 eV
→ C/C=C1\NCC(O)O1: activation energy 1.81 ± 0.02 eV; energy change -0.35 ± 0.02 eV
→ C=COC(C)C(=N)O: activation energy 1.88 ± 0.03 eV; energy change -0.18 ± 0.02 eV
→ CC1OCCNC1=O: activation energy 2.60 ± 0.02 eV; energy change -1.15 ± 0.02 eV
→ CC=C=NCC=O.O: activation energy 2.73 ± 0.02 eV; energy change 0.96 ± 0.02 eV

# C=NNCC=O.CNCC(C)=N
→ C=NNCC(O)N/C(C)=C\NC: activation energy 1.12 ± 0.04 eV; energy change -0.54 ± 0.04 eV

# C[C@@]1(Cl)CCC[C@H]1[C@H](O)F
→ C[C@@]1(Cl)CCC[C@H]1C=O.F: activation energy 1.93 ± 0.03 eV; energy change 0.49 ± 0.03 eV
→ CC1(Cl)CCCC1.O=CF: activation energy 3.86 ± 0.03 eV; energy change 0.35 ± 0.03 eV

# OC=C=C1CN1
→ NCC#CC=O: activation energy 1.62 ± 0.02 eV; energy change -1.21 ± 0.02 eV
→ O=C/C=C1\CN1: activation energy 1.82 ± 0.02 eV; energy change -1.18 ± 0.02 eV
→ N=C1C/C1=C/O: activation energy 1.82 ± 0.09 eV; energy change -0.68 ± 0.02 eV
→ C=C1N/C1=C/O: activation energy 1.86 ± 0.09 eV; energy change -0.21 ± 0.02 eV
→ CNC#CC=O: activation energy 2.10 ± 0.02 eV; energy change -1.06 ± 0.02 eV
→ CN=C=C=CO: activation energy 2.39 ± 0.02 eV; energy change -0.85 ± 0.02 eV
→ OC1C#CCN1: activation energy 2.43 ± 0.02 eV; energy change 1.27 ± 0.02 eV
→ OC1C#CNC1: activation energy 2.89 ± 0.02 eV; energy change 1.70 ± 0.02 eV

# C=CC=C=C(C)C(=C)P
→ C=C(P)/C(C)=C1\C=CC1: activation energy 1.79 ± 0.03 eV; energy change 0.00 ± 0.03 eV
→ CC1=C2C=CCCC12P: activation energy 1.99 ± 0.03 eV; energy change 0.30 ± 0.03 eV
→ C=CC=C=C(C)C1CP1: activation energy 2.43 ± 0.09 eV; energy change -0.10 ± 0.03 eV
→ C=C(P)C1=C(/C=C\C)C1: activation energy 2.82 ± 0.03 eV; energy change 0.66 ± 0.03 eV